Calculated reactions and barriers (gas phase, electronic energies; products apart; closed-shell steps only; from a machine-learned potential)

C[C@H](S)[C@@H](Cl)C[C@@:1](C)([NH2:2])[OH:3]>>C[C@H](S)[C@@H](Cl)C[C:1](C)=[O:3].[NH3:2]
broken C1–N2, O3–H4; formed N2–H4
ΔE = 7.9 ± 0.7 kcal/mol, Ea = 43.8 ± 0.7 kcal/mol

C[C@H](S)[C@@H:1]([Cl:2])[CH2:3][C@@](C)(N)O>>C[C@H](S)/[CH:1]=[CH:3]/[C@@](C)(N)O.[ClH:2]
broken C1–Cl2, C3–H4; formed Cl2–H4
ΔE = 19.2 ± 0.7 kcal/mol, Ea = 52.4 ± 0.7 kcal/mol

C[C@](N)(O)C[C@@H:2]([C@H:1](C)S)[Cl:3]>>CC(N)(O)C/[CH:2]=[C:1](\C)S.[ClH:3]
broken C1–H4, C2–Cl3; formed Cl3–H4
ΔE = 16.6 ± 0.7 kcal/mol, Ea = 52.7 ± 0.7 kcal/mol

C[C@H](S)[C@@H](Cl)C[C@@:1](C)([NH2:2])[OH:3]>>C[C@H](S)[C@@H](Cl)C[C:1](C)=[NH:2].[OH2:3]
broken C1–O3, N2–H4; formed O3–H4
ΔE = 10.7 ± 0.7 kcal/mol, Ea = 57.6 ± 0.7 kcal/mol

C[C@H](S)[C@@H](Cl)[CH2:1][C@@:2](C)(N)[OH:3]>>C[C@H](S)[C@@H](Cl)/[CH:1]=[C:2](/C)N.[OH2:3]
broken C1–H4, C2–O3; formed O3–H4
ΔE = 13.2 ± 0.7 kcal/mol, Ea = 57.6 ± 0.7 kcal/mol

C[C@H](S)[C@@H](Cl)[CH2:1][C@@:2](C)(N)[OH:3]>>C[C:2](N)=[O:3].C[C@H](S)[C@@H](Cl)[CH3:1]
broken C1–C2, O3–H4; formed C1–H4
ΔE = -3.4 ± 0.7 kcal/mol, Ea = 74.2 ± 0.7 kcal/mol

C=C1C(=S)[CH:1]([CH3:2])[C:3]1=C=[NH:4]>>C=C(C(=S)[CH:1]=[CH2:2])[C:3]#C[NH2:4]
broken C1–C3, C2–H5; formed N4–H5
ΔE = 9.8 ± 0.6 kcal/mol, Ea = 53.7 ± 0.6 kcal/mol

C=C1C(=S)C(C)[C:1]1=[C:2]=[NH:3]>>C=C1C(=S)[C@@H](C)[C@:1]12[CH:2]=[N:3]2
broken N3–H4; formed C1–N3, C2–H4
ΔE = 16.8 ± 0.7 kcal/mol, Ea = 62.1 ± 0.6 kcal/mol

CC[C:1](O)=C=[N:2][O:3][CH3:4]>>CC[CH:1](O)C#[N:2].[O:3]=[CH2:4]
broken N2–O3, C4–H5; formed C1–H5
ΔE = -45.8 ± 0.6 kcal/mol, Ea = 14.5 ± 0.7 kcal/mol

C[C@@]1(Br)C[S:3][C@@:2]1(F)[CH2:1]C>>CC(Br)(C[SH:3])/[C:2](F)=[CH:1]/C
broken C1–H4, C2–S3; formed S3–H4
ΔE = 4.0 ± 0.6 kcal/mol, Ea = 58.3 ± 2.1 kcal/mol